Lowest calculated barriers found (gas phase, electronic energies; reactants and products apart)

reaction, barrier, reaction energy (kJ/mol)
BC(=C)C1=CNC1C >> BC(=C)/C(C=N)=C\C  119 ± 2  -61 ± 2
BC(=C)C1=CNC1C >> BC(C)=C=CNC=C  239 ± 2  23 ± 2
BC(=C)C1=CNC1C >> [BH2-]=C(C)C1=C(C)[NH+]=C1  319 ± 9  149 ± 9
C1=C2CN2OC1.O[C@@H]1C[C@@H](O)C1 >> O[C@@H]1C[C@@H](O[C@]23CCON2C3)C1  141 ± 4  -218 ± 4
CN=C=N[C@H]1O[C@@H]1CP >> CN=C=N[C@@H](O)[C@H]1CP1  214 ± 3  -66 ± 3
CN=C=N[C@H]1O[C@@H]1CP >> CN=C=NC(=O)CCP  276 ± 9  -136 ± 3
C=C(F)[C@](Cl)(N=S)[C@H](O)S >> C=C(F)/C(Cl)=N/S.O=CS  89 ± 9  -67 ± 9
C=C(F)[C@](Cl)(N=S)[C@H](O)S >> C=C(F)/C(Cl)=N/S.OC=S  91 ± 9  -63 ± 9
C=C(F)[C@](Cl)(N=S)[C@H](O)S >> C=C(F)C1(Cl)N=[SH]SC1O  94 ± 9  -30 ± 9
C=C(F)[C@](Cl)(N=S)[C@H](O)S >> C=C(F)/C(Cl)=N\S.O=CS  115 ± 9  -46 ± 9
C=C(F)[C@](Cl)(N=S)[C@H](O)S >> C/C(F)=C(\Cl)N=S.O=CS  118 ± 9  2 ± 9